Computed reactions and their energies (gas phase, electronic energies; reactants and products apart; closed-shell steps only; from a machine-learned potential, ±3 kJ/mol)

Reactant: C=CC(=S)C=C.O/C=N/CPS
Product: C=CC(=S)C(C)N(C=O)CPS
Reaction energy: -121 kJ/mol

Reactant: C=CC(=S)C=C.O/C=N/CPS
Product: C=CC(=S)[C@H](C)[C@@H](O)/N=C/PS
Reaction energy: -61 kJ/mol

Reactant: C=CC(=S)C=C.O/C=N/CPS
Product: C=CC(=S)[C@H](C)[C@H](O)/N=C/PS
Reaction energy: -70 kJ/mol

Reactant: C=CC(=S)C=C.O/C=N/CPS
Product: C=CC(S)(C=C)C(O)/N=C/PS
Reaction energy: -16 kJ/mol

Reactant: C=CC(=S)C=C.O/C=N/CPS
Product: C=CC(=S)CCC(O)/N=C\PS
Reaction energy: -58 kJ/mol

Reactant: C=CC(=S)C=C.O/C=N/CPS
Product: C=CC(=S)CCSPC/N=C/O
Reaction energy: -92 kJ/mol

Reactant: C/C=C/C(S)CCO
Product: CC/C=C(\S)CCO
Reaction energy: -11 kJ/mol

Reactant: C/C=C/C(S)CCO
Product: CC[C@H]1OCC[C@@H]1S
Reaction energy: -44 kJ/mol

Reactant: C/C=C/C(S)CCO
Product: C=C/C=C\CCO.S
Reaction energy: 84 kJ/mol

Reactant: C/C=C/C(S)CCO
Product: C=CC(S)/C=C/C.O
Reaction energy: 54 kJ/mol

Reactant: C/C=C/C(S)CCO
Product: C/C=C/C=S.CCO
Reaction energy: 71 kJ/mol

Reactant: C/C=C/C(S)CCO
Product: C/C=C/C(C)S.C=O
Reaction energy: 76 kJ/mol